Lowest calculated barriers found (gas phase, electronic energies; products apart)

Reactant: CCC(S)N=C=NCCN
Product: CCC=S.N#CNCCN
Barrier: 34.2 ± 0.7 kcal/mol
Reaction energy: 12.7 ± 0.7 kcal/mol

Reactant: CCC(S)N=C=NCCN
Product: CCC=S.N=C=NCCN
Barrier: 43.4 ± 0.7 kcal/mol
Reaction energy: 16.9 ± 0.7 kcal/mol

Reactant: CCC(S)N=C=NCCN
Product: C/C=C/S.N#CNCCN
Barrier: 47.8 ± 0.7 kcal/mol
Reaction energy: 13.6 ± 0.7 kcal/mol

Reactant: CCC(S)N=C=NCCN
Product: C=CN.CCC(S)NC#N
Barrier: 51.7 ± 0.7 kcal/mol
Reaction energy: 10.4 ± 0.7 kcal/mol

Reactant: CCC(S)N=C=NCCN
Product: C/C=C/S.N=C=NCCN
Barrier: 66.4 ± 0.7 kcal/mol
Reaction energy: 17.8 ± 0.7 kcal/mol

Reactant: CCC(S)N=C=NCCN
Product: CC.NCCN=C=NC=S
Barrier: 79.2 ± 0.7 kcal/mol
Reaction energy: 19.1 ± 0.7 kcal/mol

Reactant: CCC(S)N=C=NCCN
Product: C=N.C=[NH+]/[C-]=N\C(S)CC
Barrier: 89.6 ± 0.8 kcal/mol
Reaction energy: 75.8 ± 0.7 kcal/mol

* * *

Reactant: O=C(Cl)O/N=C1\CO1
Product: O=C(Cl)[O+]1CC([O-])=N1
Barrier: 37.3 ± 0.6 kcal/mol
Reaction energy: 21.4 ± 0.6 kcal/mol

Reactant: O=C(Cl)O/N=C1\CO1
Product: C=O.[C-]#[N+]OC(=O)Cl
Barrier: 52.9 ± 0.7 kcal/mol
Reaction energy: 27.9 ± 0.6 kcal/mol

* * *

Reactant: Cl[C@@H]1SS[C@H]2C[C@]1(Cl)S2
Product: S[C@@]1(Cl)C[C]SS[C@H]1Cl
Barrier: 54.6 ± 0.6 kcal/mol
Reaction energy: 32.2 ± 0.6 kcal/mol

* * *

Reactant: N#COC1CO1
Product: O=C=NC1CO1
Barrier: 50.9 ± 0.5 kcal/mol
Reaction energy: -26.5 ± 0.4 kcal/mol

Reactant: N#COC1CO1
Product: N#COCC=O
Barrier: 53.3 ± 0.5 kcal/mol
Reaction energy: -17.0 ± 0.4 kcal/mol

Reactant: N#COC1CO1
Product: C=CON=C=O
Barrier: 55.1 ± 0.5 kcal/mol
Reaction energy: 12.3 ± 0.4 kcal/mol

Reactant: N#COC1CO1
Product: CC(=O)OC#N
Barrier: 58.8 ± 2.0 kcal/mol
Reaction energy: -40.6 ± 0.4 kcal/mol